Computed reactions and their energies (electronic energies, gas phase; products apart; machine-learned potential, ±0.7 kcal/mol)

Reactions of CCN1CCN(C)OC1=N
→ C=NCCN(CC)C(N)=O: ΔE = -41.9 kcal/mol
→ C=NCCN(CC)C(=N)O: ΔE = -27.4 kcal/mol
→ C=C.CN1CCN=C(N)O1: ΔE = 19.3 kcal/mol  (loss of ethylene)
→ CCN(C/C=N/C)C(N)=O: ΔE = -45.6 kcal/mol
→ CCN(C#N)CCN(C)O: ΔE = 11.0 kcal/mol
→ CCN1CC(NC)OC1=N: ΔE = -35.4 kcal/mol
→ C=C.CN1CCNC(=N)O1: ΔE = 23.1 kcal/mol  (loss of ethylene)